Calculated reactions (gas phase, no zero-point energy; products apart; ±2 kJ/mol)

NC(=[CH2:1])[O:2][CH2:3][NH:4]CCl>>ClC[N:4]=[CH2:3].NC([CH3:1])=[O:2]
broken O2-C3, N4-H5; formed C1-H5
energy change -37 kJ/mol   barrier 122 kJ/mol

C=C(N)OC[NH:1][CH2:2][Cl:3]>>C=C(N)OC[N:1]=[CH2:2].[ClH:3]
broken N1-H4, C2-Cl3; formed Cl3-H4
energy change 75 kJ/mol   barrier 130 kJ/mol

C=[C:1]([NH2:2])[O:3]CNCCl>>C=[C:1]=[NH:2].ClCNC[OH:3]
broken C1-O3, N2-H4; formed O3-H4
energy change 101 kJ/mol   barrier 256 kJ/mol

ClCNCOC(=[CH2:1])[NH2:2]>>ClCNCOC([CH3:1])=[NH:2]
broken N2-H3; formed C1-H3
energy change -48 kJ/mol   barrier 260 kJ/mol

N[C:2](=[CH2:1])[O:3]CNCCl>>ClCNC[OH:3].N[C:2]#[CH:1]
broken C1-H4, C2-O3; formed O3-H4
energy change 160 kJ/mol   barrier 364 kJ/mol